Computed reactions and their energies (gas phase, no zero-point energy; reactants and products apart; closed-shell steps only; ±3 kJ/mol)

C#[N+][O-].O=C(O)CCCBr

| product | reaction energy (kJ/mol) | kind |
|---|---|---|
| O=C(O)CCCBr.[C-]#[N+]O | 61 |  |
| OC1(CCCBr)OC=NO1 | -100 | [3+2] cycloaddition |

FC(F)CC(Br)C(F)(F)F

| product | reaction energy (kJ/mol) | kind |
|---|---|---|
| Br.FC(F)/C=C/C(F)(F)F | 93 | loss of hydrogen bromide |
| F.F/C=C\C(Br)C(F)(F)F | 93 | loss of hydrogen fluoride |
| Br.FC(F)/C=C\C(F)(F)F | 104 | loss of hydrogen bromide |
| F.F/C=C/C(Br)C(F)(F)F | 96 | loss of hydrogen fluoride |
| FC(F)CC(F)C(F)(F)Br | 57 |  |
| F.FC(F)=C(Br)CC(F)F | 139 | loss of hydrogen fluoride |
| FC(F)C(Br)CC(F)(F)F | -1 |  |
| FC[C@@H](F)[C@@H](Br)C(F)(F)F | 54 |  |

CC(C)C(Br)CCCl

| product | reaction energy (kJ/mol) | kind |
|---|---|---|
| Br.CC(C)/C=C/CCl | 91 | loss of hydrogen bromide |
| Br.CC(C)=CCCCl | 83 | loss of hydrogen bromide |
| C=CC(Br)C(C)C.Cl | 80 | loss of hydrogen chloride |
| C[C@@H]1CCC[C@@H]1Br.Cl | 12 | loss of hydrogen chloride |

CSN(O)C#CF

| product | reaction energy (kJ/mol) | kind |
|---|---|---|
| C=S.ON=C=CF | -44 |  |
| CSN=C=C(O)F | -261 | [1,3] shift of a group |
| CS[N+]([O-])=C=CF | -56 | [1,4] hydrogen shift |
| CSC(F)=C=NO | -163 | [1,3] shift of a group |
| C#CF.CSN=O | 12 |  |